Computed reactant, transition state and product (gas phase, no zero-point energy; ±0.8 kcal/mol)

COCC(=O)C(O)OC(F)(F)F → COCC(=O)C=O.OC(F)(F)F

Reactant (Å):
C -1.26 -0.77 0.23
O -2.45 -1.34 0.55
C -1.42 0.72 -0.07
O -2.48 1.25 0.14
C -0.20 1.48 -0.53
O -0.34 -0.75 1.35
C 0.43 -1.84 1.50
F 1.19 -1.66 2.56
F 1.23 -2.05 0.45
F -0.27 -2.96 1.67
O 0.61 0.61 -1.26
C 1.89 1.16 -1.51
H -0.79 -1.31 -0.59
H -3.05 -0.62 0.80
H -0.53 2.34 -1.12
H 0.31 1.85 0.37
H 1.82 2.09 -2.09
H 2.40 1.37 -0.56
H 2.46 0.43 -2.07

Transition state (Å), 47.5 kcal/mol above it:
C -1.48 -0.81 -0.71
O -2.16 -1.62 -0.03
C -1.51 0.67 -0.39
O -2.57 1.11 0.00
C -0.28 1.46 -0.75
O -0.63 -0.35 1.45
C 0.32 -1.17 1.71
F 1.45 -0.59 2.20
F 0.75 -1.87 0.59
F -0.01 -2.14 2.60
O 0.60 0.56 -1.36
C 1.95 0.73 -0.95
H -1.05 -1.20 -1.62
H -2.27 -1.20 0.86
H -0.56 2.28 -1.41
H 0.11 1.86 0.19
H 2.34 1.70 -1.28
H 2.03 0.64 0.13
H 2.53 -0.06 -1.42

Product (Å), at 6.1 kcal/mol:
C -2.17 -0.68 -1.13
O -1.70 -1.36 -0.26
C -1.88 0.81 -1.28
O -2.77 1.49 -1.74
C -0.57 1.35 -0.79
O 0.04 -0.62 1.75
C 0.94 -1.52 2.13
F 1.63 -1.03 3.14
F 1.80 -1.83 1.15
F 0.38 -2.67 2.52
O 0.43 0.45 -1.17
C 1.71 0.88 -0.76
H -2.93 -1.06 -1.83
H -0.49 -0.96 1.00
H -0.42 2.34 -1.24
H -0.61 1.46 0.30
H 1.98 1.82 -1.24
H 1.75 1.00 0.32
H 2.42 0.11 -1.06

Bond lengths, start to saddle to product (Å; atoms in order): C1–O6 1.45, 2.36, 3.63; O2–H14 0.97, 1.00, 1.79; O6–H14 2.77, 1.94, 0.98